Calculated start, saddle point and product (gas phase, no zero-point energy; ±0.9 kcal/mol)

C#CC(N)(O)O → C#CC(N)=O.O (loss of water)

Reactant (Å):
C -0.78 1.94 -0.90
C -0.41 0.96 -0.32
C 0.02 -0.30 0.33
N 1.33 -0.16 0.88
O -0.05 -1.35 -0.63
O -0.79 -0.63 1.42
H -1.11 2.82 -1.39
H 1.57 -1.01 1.36
H 2.00 0.01 0.14
H -0.49 -1.01 -1.41
H -1.59 -1.02 1.05

Transition state (Å), 34.0 kcal/mol above it:
C -0.59 2.01 -0.95
C -0.29 1.06 -0.27
C 0.05 -0.07 0.58
N 1.36 -0.21 0.84
O -0.58 -1.50 -0.54
O -0.80 -0.54 1.46
H -0.86 2.84 -1.54
H 1.61 -1.00 1.41
H 2.03 0.11 0.16
H -1.12 -1.19 -1.28
H -1.12 -1.27 0.64

Product (Å), at -18.0 kcal/mol:
C 0.09 3.06 -0.49
C -0.03 1.87 -0.31
C -0.21 0.44 -0.09
N 0.89 -0.19 0.37
O -0.46 -2.70 0.25
O -1.28 -0.11 -0.31
H 0.18 4.10 -0.66
H 0.83 -1.19 0.53
H 1.74 0.31 0.52
H -1.00 -3.37 0.67
H -1.05 -1.98 0.02

Bond lengths, start to saddle to product (Å; atoms in order): C3–O5 1.42, 1.92, 3.17; O6–H11 0.96, 1.14, 1.91; O5–H11 2.31, 1.31, 0.97


COc1ccc(-c2cccs2)cc1 → C=O.c1ccc(-c2cccs2)cc1 (loss of formaldehyde)

Reactant (Å):
C -0.34 -4.04 1.59
C -0.36 -3.07 0.56
C -0.17 -1.79 1.01
S 0.02 -1.78 2.73
C -0.14 -3.49 2.82
C -0.13 -0.55 0.23
C 0.49 0.60 0.71
C 0.54 1.77 -0.05
C -0.03 1.80 -1.31
O -0.03 2.88 -2.14
C 0.63 4.04 -1.67
C -0.66 0.66 -1.81
C -0.71 -0.49 -1.04
H -0.46 -5.10 1.43
H -0.48 -3.31 -0.49
H -0.07 -3.98 3.78
H 0.96 0.59 1.68
H 1.04 2.64 0.37
H 0.16 4.42 -0.77
H 1.68 3.84 -1.48
H 0.54 4.77 -2.47
H -1.11 0.70 -2.79
H -1.23 -1.36 -1.43

Transition state (Å), 108.2 kcal/mol above it:
C -0.68 -3.90 1.52
C -0.57 -2.90 0.53
C -0.22 -1.67 1.03
S -0.02 -1.76 2.74
C -0.40 -3.43 2.77
C -0.03 -0.41 0.31
C 0.92 0.53 0.72
C 1.11 1.73 0.05
C 0.35 1.96 -1.11
O 1.36 2.50 -2.51
C 0.60 3.51 -2.03
C -0.67 1.08 -1.51
C -0.82 -0.10 -0.80
H -0.94 -4.93 1.32
H -0.73 -3.07 -0.53
H -0.40 -3.97 3.71
H 1.55 0.32 1.57
H 1.86 2.44 0.36
H -0.13 3.14 -1.07
H 1.11 4.31 -1.47
H -0.22 3.88 -2.65
H -1.29 1.30 -2.37
H -1.59 -0.79 -1.11

Product (Å), at 9.8 kcal/mol:
C 0.02 -3.61 0.90
C -0.33 -2.42 0.20
C -0.09 -1.28 0.92
S 0.55 -1.67 2.47
C 0.51 -3.35 2.15
C -0.33 0.11 0.51
C 0.35 1.17 1.11
C 0.13 2.48 0.70
C -0.76 2.75 -0.33
O 1.87 2.25 -3.03
C 1.46 1.25 -2.50
C -1.45 1.70 -0.93
C -1.24 0.39 -0.51
H -0.08 -4.60 0.50
H -0.71 -2.42 -0.81
H 0.85 -4.05 2.89
H 1.07 0.98 1.90
H 0.67 3.29 1.18
H -0.93 3.77 -0.65
H 1.60 1.05 -1.43
H 0.92 0.47 -3.07
H -2.16 1.90 -1.72
H -1.80 -0.41 -0.97

Bond lengths, start to saddle to product (Å; atoms in order): C9–O10 1.36, 1.81, 3.81; C11–H19 1.09, 1.26, 3.93; C9–H19 2.69, 1.28, 1.08


Nc1ccc(-c2ccc(N)s2)cc1 → N=C1CC=C(c2ccc(N)cc2)S1 ([1,3] hydrogen shift)

Reactant (Å):
C -1.87 -0.75 2.71
C -1.67 -0.63 1.30
C -0.45 -0.13 0.95
S 0.48 0.21 2.38
C -0.78 -0.34 3.42
C 0.11 0.09 -0.38
C -0.34 -0.65 -1.48
C 0.18 -0.43 -2.74
C 1.17 0.52 -2.96
N 1.74 0.69 -4.23
C 1.64 1.25 -1.87
C 1.12 1.04 -0.60
N -0.64 -0.23 4.81
H -2.77 -1.13 3.16
H -2.43 -0.89 0.57
H -1.09 -1.41 -1.33
H -0.18 -1.02 -3.58
H 2.16 1.59 -4.37
H 1.12 0.45 -4.98
H 2.42 1.99 -2.01
H 1.48 1.64 0.23
H -1.38 -0.70 5.30
H 0.25 -0.56 5.14

Transition state (Å), 75.7 kcal/mol above it:
C -1.71 -0.84 2.84
C -1.58 -0.60 1.41
C -0.34 -0.23 1.02
S 0.80 -0.09 2.39
C -0.50 -0.42 3.49
C 0.16 0.04 -0.33
C -0.35 -0.65 -1.43
C 0.09 -0.40 -2.71
C 1.08 0.56 -2.94
N 1.58 0.77 -4.23
C 1.61 1.25 -1.85
C 1.16 1.00 -0.57
N -0.76 -0.12 4.74
H -2.04 -1.84 3.14
H -2.38 -0.74 0.69
H -1.10 -1.42 -1.27
H -0.31 -0.96 -3.55
H 2.00 1.68 -4.37
H 0.94 0.55 -4.97
H 2.38 1.99 -2.01
H 1.57 1.56 0.26
H -2.00 -0.35 4.23
H -0.02 -0.13 5.44

Product (Å), at 7.9 kcal/mol:
C -1.81 -0.77 2.90
C -1.57 -0.62 1.43
C -0.35 -0.19 1.08
S 0.72 0.10 2.47
C -0.54 -0.38 3.63
C 0.16 0.05 -0.27
C -0.39 -0.62 -1.37
C 0.06 -0.38 -2.66
C 1.08 0.54 -2.89
N 1.57 0.74 -4.18
C 1.65 1.20 -1.80
C 1.20 0.95 -0.51
N -0.44 -0.41 4.89
H -2.08 -1.79 3.17
H -2.34 -0.81 0.70
H -1.17 -1.36 -1.21
H -0.38 -0.92 -3.49
H 2.03 1.62 -4.32
H 0.91 0.54 -4.91
H 2.45 1.91 -1.96
H 1.65 1.48 0.31
H -2.63 -0.13 3.25
H 0.48 -0.12 5.21

Changing bonds at start, saddle and product (Å; atoms numbered as listed): N13–H22 1.01, 1.36, 2.75; C1–H22 2.64, 1.50, 1.09